Computed reactions and their energies (gas phase, electronic energies; ±0.4 kcal/mol)

C[C@]1(O)CO[C@@H](C=O)O1

| product | reaction energy (kcal/mol) |
|---|---|
| CC(=O)COC(O)C=O | 3.3 |
| COC(C=O)OC(C)=O | -4.3 |